[1,3] hydrogen shift, calculated reaction energy and barrier (gas phase, electronic energies; closed-shell steps only; machine-learned potential)

(reaction energy, barrier; kcal/mol)
- CC(=S)C(C)(S)NN → CC(=S)C(C)([S-])[NH2+]N: 9.7 ± 0.6, 28.2 ± 0.6
- O=C1CN([BH-]2CCOC2=O)C=[NH+]1 → O=C1CN(B2CCOC2=O)CN1: -12.5 ± 0.8, 36.4 ± 0.8
- C=C(/C=C\Cl)NOC → CO/N=C(C)\C=C/Cl: -14.1 ± 0.6, 52.2 ± 0.6
- S=C=NC(Br)C(=S)Cl → S=C=N/C(Br)=C(/S)Cl: 2.4 ± 0.6, 60.4 ± 0.6
- CSCC(C=O)C(=O)O → CSCC(C=O)=C(O)O: 8.6 ± 0.6, 61.8 ± 0.6
- CC/C(C)=C(/O)C(C)CO → CC[C@H](C)C(=O)[C@@H](C)CO: -9.5 ± 0.4, 64.3 ± 0.4
- CC(N)/N=C/CS → CC(N)N/C=C/S: 3.8 ± 0.5, 66.1 ± 0.5
- C/N=C1/CC(C)C=C1O → C/N=C1/CC(C)CC1=O: -7.3 ± 0.6, 67.0 ± 0.6
- C[C@H]1CO[C@H](CCl)N1 → C[C@H]1CO[C@H]([CH-]Cl)[NH2+]1: 61.9 ± 0.6, 67.7 ± 0.6
- COCC(B(O)O)C(=O)O → COCC(B(O)O)=C(O)O: 13.5 ± 0.7, 68.6 ± 0.7
- O=C1CNCNO1 → OC1=CNCNO1: 18.0 ± 0.5, 71.5 ± 0.5
- C#CC(CCN)C(=O)O → C#CC(CCN)=C(O)O: 16.6 ± 0.6, 72.8 ± 0.6
- N#CCC(CC(=O)O)C(=O)O → N#CCC(C=C(O)O)C(=O)O: 24.6 ± 0.8, 74.2 ± 0.8
- COC(CC(F)(F)F)C(=O)O → COC(CC(F)(F)F)=C(O)O: 22.0 ± 0.8, 75.2 ± 0.8
- O=C(O)CCCF → OC(O)=CCCF: 26.5 ± 0.5, 75.4 ± 0.5
- COCC(CC(F)F)C(=O)O → COCC(CC(F)F)=C(O)O: 22.1 ± 0.8, 75.8 ± 0.8
- N#CCC(CN)C(=O)O → N#CCC(CN)=C(O)O: 24.7 ± 0.6, 76.8 ± 0.6
- COCCC(OC(F)(F)F)C(=O)O → COCCC(OC(F)(F)F)=C(O)O: 26.0 ± 0.9, 78.7 ± 0.9
- O=C(O)CC(CC(=O)O)C(=O)O → O=C(O)CC(CC(=O)O)=C(O)O: 20.2 ± 0.5, 79.1 ± 0.5
- O=C(O)CCC([SiH3])C(=O)O → O=C(O)C([SiH3])CC=C(O)O: 25.4 ± 0.7, 79.3 ± 0.7
- CC(=O)CCC(O)C(=O)O → CC(=O)CCC(O)=C(O)O: 21.3 ± 0.4, 79.7 ± 0.4
- CC(=O)CC(CCF)C(=O)O → CC(=O)CC(CCF)=C(O)O: 20.0 ± 0.8, 81.0 ± 0.8
- CCC1(C=O)NCC1=N → CCC1(C=O)NC=C1N: 6.9 ± 0.6, 88.5 ± 0.6
- CNCC(C)=N → C=C(N)CNC: 2.7 ± 0.4, 89.9 ± 0.5
- CN(C)[SiH2][C@H]1OC(=O)[C@H]1Br → CN(C)[SiH2]C1OC(O)=C1Br: 30.7 ± 0.7, 92.7 ± 0.7